Calculated start, saddle point and product (electronic energies, gas phase; ±0.02 eV)

CC=O.[O-]C(F)(F)F → CC(F)OC([O-])(F)F

12
reactant, positions in Å
C -0.324 1.424 -0.760
C 0.494 0.497 -1.595
O 0.919 0.771 -2.701
O 0.737 -0.257 1.663
C 0.143 -1.312 1.506
F -1.114 -1.233 0.843
F 0.792 -2.293 0.725
F -0.194 -2.040 2.654
H -1.290 0.956 -0.569
H -0.443 2.384 -1.257
H 0.147 1.506 0.219
H 0.704 -0.481 -1.139

12
transition state, 1.38 eV above the reactant
C -1.427 1.018 -0.508
C -0.527 -0.119 -0.984
O 0.676 0.147 -1.239
O 2.531 0.408 1.266
C 2.118 -0.688 1.195
F -0.645 -1.096 0.317
F 2.428 -1.576 0.295
F 1.385 -1.274 2.113
H -2.403 0.652 -0.187
H -1.556 1.729 -1.328
H -0.933 1.523 0.321
H -1.072 -0.800 -1.673

12
product, 0.24 eV relative to the reactant
C -1.114 0.697 0.063
C -0.618 -0.590 -0.553
O 0.718 -0.743 -0.741
O 1.668 1.207 0.061
C 1.640 -0.016 0.137
F -1.118 -1.640 0.258
F 2.832 -0.695 -0.179
F 1.352 -0.545 1.432
H -2.203 0.660 0.094
H -0.778 1.543 -0.529
H -0.717 0.812 1.067
H -1.088 -0.767 -1.523

Changing bonds at start, saddle and product (Å; atoms numbered as listed): C5–F6 1.42, 2.93, 3.20; C2–F6 3.40, 1.63, 1.42; O3–C5 4.76, 2.95, 1.47


N[C@@H]1C[C@]1(F)Cl → C=C(F)C=N.Cl (loss of hydrogen chloride)

11
reactant, positions in Å
N -0.216 0.219 1.632
C 0.412 0.379 0.360
C -0.349 0.427 -0.979
C 0.478 -0.745 -0.603
F 1.640 -0.932 -1.270
Cl -0.278 -2.270 -0.226
H -0.767 1.032 1.871
H -0.824 -0.589 1.638
H 1.318 0.972 0.379
H 0.046 1.063 -1.757
H -1.421 0.304 -0.947

11
transition state, 1.25 eV above the reactant
N 1.068 0.670 0.954
C 0.763 0.284 -0.262
C -1.448 0.105 -0.400
C -0.296 -0.673 -0.469
F -0.147 -1.402 -1.580
Cl -0.021 -2.100 1.122
H 1.674 1.447 1.134
H 0.746 0.065 1.706
H 1.284 0.680 -1.121
H -2.211 -0.017 -1.153
H -1.605 0.752 0.446

11
product, -0.31 eV relative to the reactant
N 1.162 0.437 0.643
C 0.869 0.509 -0.595
C -1.400 -0.563 -0.472
C -0.399 0.005 -1.132
F -0.470 0.181 -2.467
Cl -0.279 -0.717 3.186
H 2.078 0.833 0.826
H 0.323 -0.233 2.127
H 1.536 0.944 -1.338
H -2.282 -0.892 -0.997
H -1.329 -0.696 0.595

Bond lengths, start to saddle to product (Å; atoms in order): N1–H8 1.01, 1.02, 1.83; C2–C3 1.54, 2.22, 2.51; C4–Cl6 1.74, 2.15, 4.38; Cl6–H8 2.57, 2.37, 1.31